Calculated reactions, lowest barriers found (gas phase, electronic energies; reactants and products apart; closed-shell steps only)

{"reactant": "CC(N)(Cl)CCl", "reactions_kcal_mol": [{"product": "CC(=N)CCl.Cl", "reaction_energy": 16.8, "barrier": 25.2, "error": 0.5, "type": "loss of hydrogen chloride"}, {"product": "C/C(N)=C/Cl.Cl", "reaction_energy": 16.9, "barrier": 26.1, "error": 0.4, "type": "loss of hydrogen chloride"}, {"product": "NC(CCl)CCl", "reaction_energy": 6.1, "barrier": 61.6, "error": 0.5}, {"product": "CC(N)C(Cl)Cl", "reaction_energy": 6.9, "barrier": 65.7, "error": 0.5}, {"product": "CCC(=N)Cl.Cl", "reaction_energy": 12.8, "barrier": 69.7, "error": 0.4, "type": "loss of hydrogen chloride"}, {"product": "C=C(N)CCl.Cl", "reaction_energy": 19.6, "barrier": 79.5, "error": 0.4, "type": "loss of hydrogen chloride"}]}
{"reactant": "C=CC(C)(C(=C)N)C(F)=S", "reactions_kcal_mol": [{"product": "C=CC1(C)C(=C)NC1=S.F", "reaction_energy": 3.9, "barrier": 47.0, "error": 0.7, "type": "loss of hydrogen fluoride"}, {"product": "C[C@@H]1CC(=N)[C@@]1(C)C(F)=S", "reaction_energy": -5.3, "barrier": 55.6, "error": 0.7}, {"product": "C#C.C/C(N)=C(/C)C(F)=S", "reaction_energy": 25.9, "barrier": 62.2, "error": 0.7, "type": "loss of acetylene"}, {"product": "C=CC(C)(C(C)=N)C(F)=S", "reaction_energy": -4.7, "barrier": 64.1, "error": 0.7, "type": "[1,3] hydrogen shift"}]}
{"reactant": "CS[C@@H]([SiH3])C[C@H](C)F", "reactions_kcal_mol": [{"product": "CCCC([SiH2]F)SC", "reaction_energy": -48.6, "barrier": 67.2, "error": 0.6}]}
{"reactant": "C[C@@H]1C(=S)[C@]2(O)C[C@H]1CS2", "reactions_kcal_mol": [{"product": "CC1=C(S)[C@]2(O)C[C@H]1CS2", "reaction_energy": 6.5, "barrier": 53.9, "error": 0.7}, {"product": "C[C@@H]1C(=S)C(=O)C[C@H]1CS", "reaction_energy": 9.8, "barrier": 58.8, "error": 0.7}, {"product": "C[C@@H]1C(=S)C(=O)SC[C@@H]1C", "reaction_energy": 5.9, "barrier": 89.4, "error": 0.7}]}
{"reactant": "CCC(Br)(CC)OC", "reactions_kcal_mol": [{"product": "Br.C/C=C(/CC)OC", "reaction_energy": 23.6, "barrier": 30.5, "error": 0.6, "type": "loss of hydrogen bromide"}, {"product": "CCC(C)(CBr)OC", "reaction_energy": 5.1, "barrier": 65.2, "error": 0.6}, {"product": "CCC1(Br)CC1.CO", "reaction_energy": 29.4, "barrier": 106.8, "error": 0.6, "type": "loss of methanol"}]}
{"reactant": "NC1CC(CO)=CCC1=S", "reactions_kcal_mol": [{"product": "N[C@@H]1C/C(=C\\O)[C@H]2C[C@@]12S", "reaction_energy": 10.2, "barrier": 58.0, "error": 0.8}, {"product": "N[C@@H]1C=C(CO)[C@H]2C[C@@]12S", "reaction_energy": 13.2, "barrier": 59.2, "error": 0.7}, {"product": "C=O.NC1CC=CCC1=S", "reaction_energy": 19.6, "barrier": 90.2, "error": 0.7, "type": "loss of formaldehyde"}]}
{"reactant": "C=C(N)C(=C)F.CC1=NN1C", "reactions_kcal_mol": [{"product": "C=C(F)C1(N)CN1/C(C)=N\\C", "reaction_energy": -46.8, "barrier": 13.3, "error": 0.8}, {"product": "C=C1N(C)N1C(C)(N)C(=C)F", "reaction_energy": -18.0, "barrier": 31.5, "error": 0.8, "type": "addition"}, {"product": "C=C1N(C)N1C/C(F)=C(\\C)N", "reaction_energy": -17.3, "barrier": 44.7, "error": 2.1, "type": "addition"}]}
{"reactant": "N[Si]1(CS)CN1.O=C(O)CF", "reactions_kcal_mol": [{"product": "N[Si](O)(CS)NCC(=O)CF", "reaction_energy": -70.8, "barrier": 24.5, "error": 0.8}, {"product": "O.O=C(CF)N[Si]1(CS)CN1", "reaction_energy": -5.4, "barrier": 44.3, "error": 0.8}]}